Isomers by computed energy, kJ/mol (electronic energies, gas phase; best shapes found; from a machine-learned potential)

CC(=O)P(C)C < C=C(O)P(C)C < CO/C(C)=P/C
0, 45 ± 2, 96 ± 2

---

CB1C=C2C(C)=C2S1 < CC1=C2C(C)=C2SB1 < CBC#CC(C)=C=S < CB=C=C1C(C)=C1S
0, 43 ± 2, 64 ± 2, 199 ± 2

---

N#CCCC=O < N#CC/C=C/O < N#C[C@@H]1C[C@@H]1O < O=C1CC[C]N1 < N=C=CCC=O < O=CN=C1CC1 < N=C1CC1C=O < OC1CC=C=N1
0, 38 ± 2, 77 ± 2, 102 ± 2, 115 ± 2, 156 ± 2, 159 ± 2, 319 ± 9

---

NC1CC(=O)[SiH2]O1 < NC(=O)CC(=O)[SiH3] < NC(=O)/C=C(/O)[SiH3] < N/C(O)=C\C(=O)[SiH3] < N=C(O)CC(=O)[SiH3] < NC(=O)CC(O)=[SiH2]
0, 69 ± 2, 72 ± 2, 99 ± 2, 124 ± 2, 167 ± 2